Computed activation energies (gas phase, no zero-point energy; relative to separate molecules; closed-shell steps only; ±0.6 kcal/mol)

**C=NC(C)(C)CCNN**

| product | barrier (kcal/mol) | kind |
|---|---|---|
| C=CNN.CN=C(C)C | 53 |  |
| C=CC(C)(C)N=C.NN | 74 |  |
| CC1(C)CC(NN)CN1 | 91 |  |

**N[C@H]1CC[C@H](Br)C1=O**

| product | barrier (kcal/mol) | kind |
|---|---|---|
| N=C1CC[C@H](Br)[C@H]1O | 46 |  |
| Br.NC1CC=CC1=O | 56 | loss of hydrogen bromide |
| N[C@H]1C[C@H](Br)CC1=O | 66 |  |
| N.O=C1C=CCC1Br | 70 | loss of ammonia |
| NC1CCC(Br)=C1O | 80 | [1,3] hydrogen shift |
| CCC(Br)C(=O)C=N | 105 |  |

**CCC(=S)OO.NCNCCO**

| product | barrier (kcal/mol) | kind |
|---|---|---|
| CCC([O-])=S.OCCNC[NH2+]O | 20 | substitution at oxygen |